Loss of propene, calculated barrier and reaction energy (gas phase, electronic energies; products apart, ions in contact; closed-shell steps only)

barrier, reaction energy in kcal/mol
C=CCC([O-])CF | C=CC.[O-]/C=C/F | 32.5 ± 0.5 | 7.5 ± 0.5
C=CCC([O-])O | C=CC.O=C[O-] | 19.0 ± 0.2 | -24.8 ± 0.2
COC(Cl)CCC(C)C | C=CC.CCC(Cl)OC | 94.9 ± 2.1 | 23.9 ± 0.6
CC(C)/N=C(/F)Br | C=CC.N=C(F)Br | 76.5 ± 0.5 | 23.0 ± 0.5
C=CCC(Cl)CC | C/C=C/Cl.C=CC | 61.6 ± 0.5 | 25.3 ± 0.5
CCCC(=O)CC(C)F | C=CC.CC(F)CC=O | 77.3 ± 0.6 | 30.4 ± 0.6
C=CCC([O-])C(F)F | C=CC.[O-]C=C(F)F | 39.4 ± 0.6 | 20.3 ± 0.6
C=CCC(Cl)CCCN | C=CC.NCC/C=C\Cl | 64.2 ± 0.6 | 24.7 ± 0.6
C=CCCCCl | C=CC.C=CCl | 59.8 ± 0.5 | 25.5 ± 0.4
C=CCC(C)(CCl)CCCl | C=C(CCl)CCCl.C=CC | 59.6 ± 0.7 | 22.4 ± 0.7
C=C(C)C(S)(S)CC | C=CC.CCC(=S)S | 76.5 ± 0.6 | 13.4 ± 0.6
C=CCSCC(C)[SiH2]C | C=CC.C[SiH2]C(C)C=S | 41.1 ± 0.6 | 17.0 ± 0.6